Easiest reactions found, calculated (electronic energies, gas phase; relative to separate molecules; products apart, ions in contact; closed-shell steps only)

CSN1CNOC1(C)SC=S
- C=C1ONCN1SC.S=CS: barrier 25.2 ± 0.8 kcal/mol   energy change 21.2 ± 0.8 kcal/mol
- C=NOC(C)(NSC)SC=S: barrier 66.0 ± 0.8 kcal/mol   energy change 4.1 ± 0.8 kcal/mol
O=C1OCC1c1ccncc1
- C=Cc1ccncc1.O=C=O: barrier 40.7 ± 0.8 kcal/mol   energy change -16.4 ± 0.8 kcal/mol
- C=O.O=C=Cc1ccncc1: barrier 53.8 ± 0.8 kcal/mol   energy change 31.7 ± 0.8 kcal/mol
- O=CCc1ccncc1.[C-]#[O+]: barrier 76.7 ± 0.8 kcal/mol   energy change 5.7 ± 0.8 kcal/mol
- O=C=C(CO)c1ccncc1: barrier 81.8 ± 0.8 kcal/mol   energy change 12.6 ± 0.8 kcal/mol
- OC1=C(c2ccncc2)CO1: barrier 91.9 ± 0.8 kcal/mol   energy change 26.7 ± 0.8 kcal/mol
C=CSC(C)(N)N
- C=C[S-].CC(N)=[NH2+]: barrier 21.6 ± 0.5 kcal/mol   energy change 6.8 ± 0.5 kcal/mol
- CC(=N)N.CC=S: barrier 23.5 ± 0.5 kcal/mol   energy change 6.8 ± 0.5 kcal/mol
- C=C(N)N.CC=S: barrier 38.8 ± 0.5 kcal/mol   energy change 16.3 ± 0.5 kcal/mol
CC1(Cl)C=CO1.O=N/C(S)=C/F
- C[C@]1(Cl)C[C@H]([C@@H](F)C(=S)N=O)O1: barrier 22.8 ± 0.8 kcal/mol   energy change -28.6 ± 2.2 kcal/mol
C=NN1CCOC1(C)N
- C=NNCCOC(C)=N: barrier 54.4 ± 0.6 kcal/mol   energy change 4.5 ± 0.6 kcal/mol
- C/N=N\CCOC(C)=N: barrier 56.6 ± 0.6 kcal/mol   energy change 12.3 ± 0.6 kcal/mol
- C#N.CC1(N)NCCO1: barrier 60.2 ± 0.6 kcal/mol   energy change -10.5 ± 0.6 kcal/mol
- C=NN(CCO)C(=C)N: barrier 61.1 ± 0.6 kcal/mol   energy change 18.4 ± 0.6 kcal/mol
C/C=N/C1NO1
- C/C=N/C=[NH+]/[O-]: barrier 39.7 ± 0.4 kcal/mol   energy change -8.6 ± 0.5 kcal/mol
- C/C=N/C=[NH+]\[O-]: barrier 40.5 ± 0.4 kcal/mol   energy change -7.2 ± 0.5 kcal/mol
- C/C=N/C(=N)O: barrier 44.1 ± 2.1 kcal/mol   energy change -58.7 ± 0.4 kcal/mol
- C/C=N/C(N)=O: barrier 45.0 ± 2.1 kcal/mol   energy change -74.0 ± 0.4 kcal/mol
CCC(C)P.CN1C(=O)N1C
- CCC(C)PN(C)N(C)C=O: barrier 47.6 ± 0.8 kcal/mol   energy change -44.1 ± 0.8 kcal/mol
- CCC(C)POC1N(C)N1C: barrier 55.5 ± 0.8 kcal/mol   energy change -20.4 ± 0.8 kcal/mol
CC1CC=C1CC#N
- C=C/C(=C/C)CC#N: barrier 34.7 ± 0.6 kcal/mol   energy change -8.9 ± 0.6 kcal/mol
- C[C@H]1CC=C1[C@@H]1C=N1: barrier 76.9 ± 2.1 kcal/mol   energy change 42.0 ± 0.6 kcal/mol
- C#CCC#N.C=CC: barrier 81.8 ± 2.1 kcal/mol   energy change 35.4 ± 0.6 kcal/mol
- C#N.C=C1C=CC1C: barrier 83.0 ± 0.6 kcal/mol   energy change 30.4 ± 0.6 kcal/mol
CS/N=C(\Cl)OC1=C(C)CN1
- C=C(C)C(=N)O/C(Cl)=N/SC: barrier 31.2 ± 0.8 kcal/mol   energy change -24.5 ± 0.8 kcal/mol
- C=C1CN[C@]12O[C@@H](Cl)N2SC: barrier 65.5 ± 0.8 kcal/mol   energy change 5.6 ± 0.8 kcal/mol
- CS/N=C(\Cl)O[C@H]1N2C[C@]12C: barrier 74.6 ± 0.8 kcal/mol   energy change 14.1 ± 0.8 kcal/mol
C#CC(C)(F)Br.C/C=C/C(N)=O
- C[C@H]1C=C(N)OC([C@@](C)(F)Br)=C1: barrier 28.5 ± 0.9 kcal/mol   energy change -34.3 ± 0.8 kcal/mol
- C[C@H]1C=C(N)OC([C@](C)(F)Br)=C1: barrier 31.7 ± 0.8 kcal/mol   energy change -34.3 ± 0.8 kcal/mol
- C=C(OC(=N)/C=C/C)C(C)(F)Br: barrier 47.2 ± 0.8 kcal/mol   energy change -16.3 ± 0.8 kcal/mol
N=C=N/C=N/CN
- N#C/N=C\NCN: barrier 25.2 ± 0.5 kcal/mol   energy change -14.9 ± 0.5 kcal/mol
- N#CN/C=N/CN: barrier 81.0 ± 0.5 kcal/mol   energy change -4.4 ± 0.5 kcal/mol
CCC(CO)(CNS)NC
- CNC(CN)(CO)CCS: barrier 84.0 ± 2.1 kcal/mol   energy change -5.9 ± 0.7 kcal/mol
- C=O.CCC(CNS)NC: barrier 98.8 ± 0.7 kcal/mol   energy change 21.2 ± 0.7 kcal/mol